Computed reactions and barriers (gas phase, no zero-point energy; relative to the pair in contact; products in contact; machine-learned potential, ±4 kJ/mol)

C=[N+]([O-])[O-:2].CC(=O)[CH2:1]/C=C/CCl → C/C([O-])=[CH:1]/C=C/CCl.C=[N+]([O-])[OH:2] (hydrogen transfer between molecules): broken C1–H3; formed H3–O2; energy change 35 kJ/mol; barrier 50 kJ/mol

C=[N+]([O-])[O-:4].CC(=O)C/[CH:1]=C/[CH2:2][Cl:3] → C=[N+]([O-])[O:4][CH:1](C=[CH2:2])CC(C)=O.[Cl-:3] (exchange): broken C2–Cl3; formed C1–O4; energy change -31 kJ/mol; barrier 72 kJ/mol

CC(=O)C/[CH:1]=[CH:2]/CCl.[O-][N+:4](=[CH2:3])[O-:5] → CC(=O)C[C@@H:1]([C@H:2](CCl)[CH2:3][N:4]=O)[O-:5] (two become one): broken N4–O5; formed C1–O5, C2–C3; energy change -66 kJ/mol; barrier 95 kJ/mol

C=[N+]([O-])[O-:5].C[C:4](=O)[CH2:3]/C=C/[CH2:1][Cl:2] → C(C=[CH2:3])=[CH2:1].C=[N+]([O-])[O:5][C:4](C)=O.[Cl-:2] (loss of chloride): broken C1–Cl2, C3–C4; formed C4–O5; energy change -11 kJ/mol; barrier 170 kJ/mol

C=[N+]([O-])[O-:6].O=[C:4]([CH2:3]/C=C/[CH2:1][Cl:2])[CH3:5] → C(C=[CH2:3])=[CH2:1].C=[N+]([O-])[OH:6].O=[C:4]=[CH2:5].[Cl-:2] (fragmentation): broken C1–Cl2, C3–C4, C5–H7; formed H7–O6; energy change 103 kJ/mol; barrier 207 kJ/mol